Easiest reactions found, calculated (gas phase, electronic energies; closed-shell steps only; machine-learned potential)

**CCB(N)CC(=S)C=S**
- CCB(N)CC(S)=C=S: Ea = 56.2 ± 2.1 kcal/mol, reaction energy 7.9 ± 0.6 kcal/mol  ([1,3] hydrogen shift)
- CCB1CC(=S)CSN1: Ea = 62.3 ± 0.7 kcal/mol, reaction energy -1.7 ± 0.6 kcal/mol
- CCB1CC(S)=CSN1: Ea = 64.4 ± 0.7 kcal/mol, reaction energy 0.3 ± 0.6 kcal/mol
- NB1CCC(S)(C=S)C1: Ea = 69.2 ± 0.6 kcal/mol, reaction energy -9.5 ± 0.6 kcal/mol
- CCB1CC(C=S)SN1: Ea = 76.1 ± 0.6 kcal/mol, reaction energy 4.3 ± 0.6 kcal/mol